Computed reactions and their energies (gas phase, no zero-point energy; machine-learned potential, ±3 kJ/mol)

CO[N:3]1[CH2:2]CCC(=[CH2:1])[S:4]1>>CO/[N:3]=[CH:2]/CCC([CH3:1])=[S:4]
broken C2–H5, N3–S4; formed C1–H5
ΔE = -17 kJ/mol

CO[N:3]1[CH2:2]CCC(=[CH2:1])[S:4]1>>CO/[N:3]=[CH:2]\CCC([CH3:1])=[S:4]
broken C2–H5, N3–S4; formed C1–H5
ΔE = -20 kJ/mol